Loss of hydrogen bromide, calculated barrier and reaction energy (gas phase, electronic energies; products apart; closed-shell steps only)

barrier, reaction energy in eV
BrCC1C=CC1 | Br.C=C1C=CC1 | 2.58 ± 0.02 | 0.86 ± 0.02
C[C@@H]1CNC[C@]1(Br)CN | Br.CC1CNC=C1CN | 1.88 ± 0.03 | 0.74 ± 0.03
O/C=C1\CNC1(F)Br | Br.O/C=C1\CN=C1F | 0.91 ± 0.02 | 0.61 ± 0.03
COBC(C)/C=C(/Cl)Br | Br.COBC(C)C#CCl | 3.29 ± 0.09 | 1.50 ± 0.03
CC1(C)OCCC1(O)Br | Br.CC1(C)OCCC1=O | 1.13 ± 0.03 | 0.32 ± 0.03
CC1(Br)COCN=N1 | Br.CC1=COCN=N1 | 3.05 ± 0.02 | 0.56 ± 0.03
CC(=O)OCC(=O)C(O)Br | Br.CC(=O)OCC(=O)C=O | 1.73 ± 0.03 | 0.75 ± 0.03
C=NC1(Br)CCN/C1=C\O | Br.C=NC1=C(C=O)NCC1 | 0.95 ± 0.03 | 0.31 ± 0.03
CC1(Br)COCN=N1 | Br.C=C1COCN=N1 | 2.43 ± 0.09 | 0.88 ± 0.03
CC(=O)C(O)Br | Br.CC(=O)C=O | 1.78 ± 0.02 | 0.76 ± 0.02
O/C=C1\CNC1(F)Br | Br.C=NC(F)=C=CO | 2.61 ± 0.03 | 1.33 ± 0.03
C=N[C@@H]1[C@H](F)CO[C@@]1(N)Br | Br.C=N[C@H]1C(=N)OC[C@H]1F | 0.54 ± 0.03 | 0.58 ± 0.03